Computed activation energies (electronic energies, gas phase; relative to separate molecules; closed-shell steps only; machine-learned potential)

reaction, barrier (kJ/mol)
C/C=N/C(N)=S.O=NCCOP -> CC1N=C(N)SN(CCOP)O1 | 44 ± 4
C/C=N/C(N)=S.O=NCCOP -> C/C=N/C(N)(S)O/N=C\COP | 120 ± 4
C/C=N/C(N)=S.O=NCCOP -> CC/N=C(/N)SC(COP)N=O | 241 ± 9
C=C=C(NC)/C(C)=C\C -> C=C/C(C)=C(\C=C)NC | 112 ± 3
C=C=C(NC)/C(C)=C\C -> C#C/C(NC)=C(\C)CC | 279 ± 3
C=C(CC)[SiH2]C=O -> C=C([SiH3])CC.[C-]#[O+] | 200 ± 2
C=C(CC)[SiH2]C=O -> C/C=C1/CC(O)[SiH2]1 | 233 ± 2
C=C(CC)[SiH2]C=O -> CC[C@H]1C[Si@@H]1C=O | 248 ± 2
C=C(CC)[SiH2]C=O -> C/C=C1\COC[SiH2]1 | 296 ± 2
C=C(CC)[SiH2]C=O -> C/C=C1/COC[SiH2]1 | 300 ± 2
C=C(CC)[SiH2]C=O -> C=C1CCC(O)[SiH2]1 | 334 ± 2
C[C@H]1C=C[C@](C)([SiH3])C1 -> CC1=CC=C(C)C1.[SiH4] | 216 ± 3
C[C@](N)(S)[C@@H](N)O -> C[C@]([NH3+])([S-])[C@@H](N)O | 122 ± 2
C[C@](N)(S)[C@@H](N)O -> CC(=N)C(N)O.S | 167 ± 2
C[C@](N)(S)[C@@H](N)O -> CC(N)(S)C=O.N | 171 ± 2
C[C@](N)(S)[C@@H](N)O -> CC(N)(S)C=N.O | 261 ± 2
C[C@](N)(S)[C@@H](N)O -> C=C(S)C(N)O.N | 313 ± 2
CCC1=NC[C@H](N)[C@H]1CC -> C/C=C1\NC[C@H](N)[C@H]1CC | 315 ± 3
CCC1=NC[C@H](N)[C@H]1CC -> CC.CCC1=CC(N)C=N1 | 349 ± 3
CCC1=NC[C@H](N)[C@H]1CC -> C=N[C@H](CC)[C@@H](C=N)CC | 352 ± 3
C[C@H]1ON(C)[C@H]([C@@H](C)[SiH3])C1=S -> C=[N+]([O-])[C@@H](/C(S)=C/C)[C@@H](C)[SiH3] | 211 ± 4
C[C@H]1ON(C)[C@H]([C@@H](C)[SiH3])C1=S -> C=N[C@@H](C(=S)[C@@H](C)O)[C@@H](C)[SiH3] | 254 ± 3
C[C@H]1ON(C)[C@H]([C@@H](C)[SiH3])C1=S -> CCC(=S)[C@H]1[C@@H](C)[SiH2]ON1C | 284 ± 3
C[C@H]1ON(C)[C@H]([C@@H](C)[SiH3])C1=S -> C=CC(=S)[C@@H]([C@@H](C)[SiH3])N(C)O | 317 ± 3
CCN=S.O[C@H]1N[C@@H]1CCl -> CCNSN1[C@H](O)[C@H]1CCl | 109 ± 9
CC/C(C)=C(\N)C(C)CC -> C.C=C(C)C(=N)C(C)CC | 283 ± 3
C=C1CO[C@H]2CCC[C@]12C -> C=C(C=O)C1(C)CCCC1 | 314 ± 9
N=CCC1=CN1.O=C1CCN1O -> N=CCC1=CN1C1(O)CCN1O | 113 ± 4
COCC1C[O+]1[BH-](C)C -> COCCCOB(C)C | 168 ± 3
COCC1C[O+]1[BH-](C)C -> COCC(C)OB(C)C | 178 ± 3
COCC1C[O+]1[BH-](C)C -> CO/C=C/COB(C)C.[H][H] | 181 ± 3
COCC1C[O+]1[BH-](C)C -> CO/C=C\C[OH+][BH-](C)C | 213 ± 3
COCC1C[O+]1[BH-](C)C -> CBOC(CC)COC | 215 ± 3
COCC1C[O+]1[BH-](C)C -> CBOCC(C)COC | 216 ± 3